Computed reactions, easiest found (gas phase, electronic energies; products apart; closed-shell steps only; machine-learned potential)

**CC1=C(C)C(=C=O)N1**

| product | barrier (kcal/mol) | reaction energy (kcal/mol) | kind |
|---|---|---|---|
| CC(=N)C(C)=C=C=O | 32.1 ± 0.6 | -15.3 ± 0.6 | ring opening |
| CC1=C(C)N2C(=O)C12 | 56.8 ± 0.6 | +8.8 ± 0.6 |  |
| CC1=C(C)C(C=O)=N1 | 58.0 ± 0.6 | +11.6 ± 0.6 | [1,3] hydrogen shift |
| C=C=C(C)NC#CO | 68.4 ± 0.6 | +35.7 ± 0.6 |  |
| C=C1C(C)=[NH+]/C1=C\[O-] | 69.0 ± 2.1 | +14.4 ± 0.6 | [1,4] hydrogen shift |

**C=C(C#CO)ON**

| product | barrier (kcal/mol) | reaction energy (kcal/mol) | kind |
|---|---|---|---|
| C=C(C=C=O)ON | 26.2 ± 0.5 | -33.3 ± 0.5 | [1,3] hydrogen shift |
| CC(=C=C=O)ON | 51.4 ± 0.5 | -30.4 ± 0.5 | [1,5] hydrogen shift |
| C=C=C=CO.N=O | 52.8 ± 0.5 | +25.4 ± 0.5 |  |

**C=C[C@]12C[C@H]1[Si@@H]2N**

| product | barrier (kcal/mol) | reaction energy (kcal/mol) | kind |
|---|---|---|---|
| C=CC1([Si-]=[NH2+])CC1 | 41.3 ± 0.5 | -5.6 ± 0.5 |  |
| C/C=C1/CC1[SiH]=N | 43.3 ± 0.5 | +16.8 ± 0.5 |  |

**CCC(C)(O)SCBr**

| product | barrier (kcal/mol) | reaction energy (kcal/mol) | kind |
|---|---|---|---|
| CCC(C)=O.SCBr | 46.6 ± 0.6 | +11.2 ± 0.6 |  |
| C=C(O)CC.SCBr | 57.5 ± 0.6 | +22.8 ± 0.6 |  |
| C=C(CC)SCBr.O | 69.6 ± 0.6 | +16.0 ± 0.6 | loss of water |
| C/C=C(\C)SCBr.O | 74.2 ± 0.6 | +14.2 ± 0.6 | loss of water |
| CC.CC(=O)SCBr | 84.2 ± 0.6 | +4.8 ± 0.6 | loss of ethane |
| C.CCC(=O)SCBr | 86.5 ± 0.6 | +2.3 ± 0.6 | loss of methane |

**C=C(CN)C(=C)NCC**

| product | barrier (kcal/mol) | reaction energy (kcal/mol) | kind |
|---|---|---|---|
| C=C.C=C(CN)C(C)=N | 57.0 ± 0.6 | +15.4 ± 0.6 | loss of ethylene |
| C=C=C(C)NCC.C=N | 57.8 ± 0.6 | +37.3 ± 0.6 |  |
| C=C(CN)/C(C)=N\CC | 63.7 ± 0.6 | -1.0 ± 0.6 | [1,3] hydrogen shift |
| CC/N=C1\CC1(C)CN | 66.1 ± 2.1 | +15.5 ± 0.6 |  |
| C/C(CN)=C1/CCCN1 | 70.7 ± 2.1 | -15.3 ± 0.6 |  |
| C=C.C=C(N)C(=C)CN | 79.8 ± 0.6 | +20.2 ± 0.6 | loss of ethylene |
| CC/N=C1\CCC1CN | 81.3 ± 2.1 | +0.2 ± 0.6 |  |

**C/C=C1\C(C)=NCC1O**

| product | barrier (kcal/mol) | reaction energy (kcal/mol) | kind |
|---|---|---|---|
| CC[C@]12O[C@H]1CN=C2C | 70.8 ± 0.7 | +11.2 ± 0.6 |  |
| CCC1=C(C)N=CC1O | 74.7 ± 0.7 | +2.9 ± 0.6 | [1,5] hydrogen shift |
| C/C=C(C=O)\C(C)=N/C | 88.6 ± 0.6 | +8.8 ± 0.6 |  |